Calculated reaction energies (gas phase, no zero-point energy; reactants and products apart; machine-learned potential, ±0.6 kcal/mol)

# C=C(CS)C(=O)OC

| product | reaction energy (kcal/mol) |
|---|---|
| C=C1CSC1(O)OC | 24.5 |
| C=C1CSC1=O.CO | 24.9 |
| COC(=O)C1(C)CS1 | -3.1 |
| C=C=C(O)OC.C=S | 72.9 |

* * *

# CC/C=C/Br.O=C(F)OCS

| product | reaction energy (kcal/mol) |
|---|---|
| CCCC(Br)SCOC(=O)F | -23.8 |
| C/C=C/[C@@H](Br)[C@](O)(F)OCS | -4.6 |
| CC[C@@H](OCS)[C@@H](Br)C(=O)F | -10.5 |
| CCC(CBr)SCOC(=O)F | -23.4 |
| CC[C@@H](F)[C@@H](Br)C(=O)OCS | -18.5 |

* * *

# C/C=C(/NC)C(=O)CC

| product | reaction energy (kcal/mol) |
|---|---|
| C=C/C(NC)=C(\O)CC | 14.7 |
| C/C=C(O)\C(=C/C)NC | 10.9 |
| CCC(=O)/C(CC)=N\C | 0.3 |
| C=N.CC=C=C(O)CC | 46.0 |
| C=CC(=C=O)NC.CC | 36.0 |